Lowest calculated barriers found (electronic energies, gas phase; reactants and products apart; closed-shell steps only)

Reactions of CCC(F)OCOC
- C/C=C/OCOC.F: Ea = 2.40 ± 0.02 eV, energy change +0.90 ± 0.02 eV  (loss of hydrogen fluoride)
- C/C=C\OCOC.F: Ea = 2.52 ± 0.02 eV, energy change +1.01 ± 0.02 eV  (loss of hydrogen fluoride)
- CCC(=O)F.COC: Ea = 3.17 ± 0.02 eV, energy change +0.06 ± 0.02 eV
- C=O.CCC(F)OC: Ea = 3.65 ± 0.02 eV, energy change +0.72 ± 0.02 eV  (loss of formaldehyde)
- CO.FC1CCCO1: Ea = 4.27 ± 0.02 eV, energy change +0.23 ± 0.02 eV  (loss of methanol)
- CCCF.COC=O: Ea = 4.46 ± 0.09 eV, energy change -0.03 ± 0.02 eV

* * *

Reactions of N[C@]1(S)OCOC[C@]12CS2
- [NH3+][C@]1([S-])OCOC[C@]12CS2: Ea = 1.25 ± 0.03 eV, energy change +0.77 ± 0.03 eV  ([1,3] hydrogen shift)
- N.S=C1OCOCC12CS2: Ea = 1.62 ± 0.03 eV, energy change +0.50 ± 0.03 eV  (loss of ammonia)
- NC(=S)C1(COCO)CS1: Ea = 1.82 ± 0.03 eV, energy change -0.25 ± 0.03 eV
- N=C(S)C1(COCO)CS1: Ea = 2.00 ± 0.03 eV, energy change +0.25 ± 0.03 eV
- NC1=C(CSS)COCO1: Ea = 2.55 ± 0.09 eV, energy change -0.37 ± 0.03 eV
- NC1(S)OCOC=C1CS: Ea = 2.79 ± 0.09 eV, energy change -0.05 ± 0.03 eV
- C=C1CSOCOC1(N)S: Ea = 3.55 ± 0.03 eV, energy change +0.71 ± 0.03 eV

* * *

Reactions of C1=C[C@@H]2C[C@H]1C2
- C1=C[C@H]2C[C@H]2C1: Ea = 1.64 ± 0.01 eV, energy change -0.79 ± 0.01 eV  ([1,3] shift of a group)

* * *

Reactions of CC/C=N/O/C=C(/F)CBr
- CCC#N.O=CC(F)CBr: Ea = 0.98 ± 0.03 eV, energy change -1.64 ± 0.03 eV

* * *

Reactions of CNSC=O.O=CC(O)O
- CN(SC=O)C(O)C(O)O: Ea = 1.14 ± 0.03 eV, energy change -0.82 ± 0.03 eV  (addition)
- C=NC(O)C(O)O.OC=S: Ea = 1.68 ± 0.03 eV, energy change -0.26 ± 0.03 eV

* * *

Reactions of CCCC(C)(N)CC1=CC1
- C=C1CC1.CCCC(C)=N: Ea = 2.31 ± 0.03 eV, energy change +0.16 ± 0.03 eV
- C[C@H]1C[C@](C)(N)CC12CC2: Ea = 3.57 ± 0.03 eV, energy change -1.72 ± 0.03 eV
- C.CCCC(=N)CC1=CC1: Ea = 3.71 ± 0.09 eV, energy change +0.63 ± 0.03 eV  (loss of methane)
- CC1=CC1.CCCC(C)=N: Ea = 4.27 ± 0.03 eV, energy change +0.66 ± 0.03 eV

* * *

Reactions of O=C(F)N1ON1Cl
- O=C(F)/[N+]([O-])=N\Cl: Ea = 0.80 ± 0.09 eV, energy change -1.42 ± 0.02 eV  (ring opening)
- O=C(F)/N=[N+](\[O-])Cl: Ea = 1.11 ± 0.09 eV, energy change -1.86 ± 0.02 eV  (ring opening)

* * *

Reactions of CC/C(=N\OO)OCCl
- C/C=C(/N=O)OCCl.O: Ea = 1.38 ± 0.09 eV, energy change -1.30 ± 0.03 eV  (loss of water)
- CCC(O)(N=O)OCCl: Ea = 1.43 ± 0.09 eV, energy change -2.04 ± 0.03 eV  ([1,3] shift of a group)